Calculated reaction path (electronic energies, gas phase; ±0.8 kcal/mol)

CN1CPC(F)O/C(=C/O)O1 → CN(C/P=C/F)OC(=O)CO

Start (Å)
C -1.65 -0.50 -1.71
N -0.72 0.11 -0.77
C -1.41 0.44 0.48
P -0.39 1.00 1.92
C 0.69 -0.50 2.23
F 1.37 -0.26 3.40
O 1.69 -0.82 1.29
C 1.39 -0.48 0.01
C 2.19 0.28 -0.74
O 1.89 0.64 -2.02
O 0.20 -0.99 -0.45
H -1.11 -0.78 -2.61
H -2.14 -1.38 -1.29
H -2.40 0.25 -1.96
H -2.09 1.25 0.25
H -2.01 -0.41 0.83
H 0.56 1.76 1.21
H 0.05 -1.37 2.39
H 3.12 0.66 -0.35
H 0.93 0.62 -2.09

Saddle point (Å), 35.3 kcal/mol above the start
C -1.60 -0.61 -1.76
N -0.65 0.00 -0.84
C -1.30 0.35 0.42
P -0.18 1.10 1.73
C 0.45 -0.39 2.38
F 1.24 -0.30 3.45
O 1.81 -1.08 1.07
C 1.46 -0.57 -0.02
C 1.94 0.67 -0.46
O 1.63 1.23 -1.65
O 0.28 -1.08 -0.54
H -1.08 -0.91 -2.66
H -2.08 -1.49 -1.31
H -2.36 0.13 -2.00
H -2.06 1.10 0.18
H -1.81 -0.52 0.85
H 1.01 1.23 0.67
H -0.08 -1.34 2.33
H 2.88 1.00 -0.04
H 0.68 1.02 -1.78

Product (Å), -10.6 kcal/mol from the start
C -1.42 -0.49 -1.69
N -0.64 0.06 -0.58
C -1.50 0.27 0.59
P -0.64 1.19 1.96
C -0.12 -0.16 2.81
F 0.58 -0.03 3.94
O 2.29 -1.52 0.39
C 1.57 -0.70 -0.11
C 2.05 0.64 -0.64
O 1.56 0.99 -1.91
O 0.24 -1.02 -0.20
H -0.74 -0.70 -2.51
H -1.94 -1.40 -1.40
H -2.14 0.26 -2.00
H -2.33 0.90 0.26
H -1.92 -0.68 0.94
H 1.81 1.39 0.12
H -0.29 -1.20 2.55
H 3.13 0.56 -0.70
H 0.62 1.16 -1.78

Changing bonds at start, saddle and product (Å; atoms numbered as listed): P4-H17 1.41, 1.60, 3.06; C5-O7 1.41, 2.01, 3.68; C9-H17 2.94, 1.57, 1.09